Calculated relative energies of isomers, kJ/mol (gas phase, no zero-point energy; best shapes found; from a machine-learned potential, ±3 kJ/mol)

isomer,energy
C#C/N=C(\COC)OC,0
C=C=N/C(=C\OC)OC,6
C=C(N=C=COC)OC,9

isomer,energy
C[C@H]1CC[C@@H](Br)OCN1CF,0
FCN1COCCCC(Br)C1,22
FCN1COCCCC1CBr,26
FCNCOCC/C=C\CBr,79
CCCOCN(/C=C\Br)CF,103

isomer,energy
C[C@H]1CC(=O)OCC[C@H]1Cl,0
C[C@H]1CC(=O)[C@@]1(Cl)CCO,113
C[C@H]1[C@H](C=O)[C@@]1(Cl)CCO,159
C=CC/C(O)=C(\Cl)CCO,164
C[C@H]1C=C(O)[C@@]1(Cl)CCO,175

isomer,energy
CC1=C(S)N(C)CCC1,0
C=C(C)C1SCCN1C,22
C=CN(C)C(S)C(=C)C,84
C=C(C)C([S-])/[N+](C)=C\C,156

isomer,energy
C=NC(=O)C(S)CC,0
C=NC(=O)CCCS,2
C/N=C(\O)CCC=S,28
C=NC(O)(C=S)CC,54
C=N[C@]1(O)CC[C@H]1S,66

isomer,energy
NC1CC(=O)CN1,0
C=C(O)CNC=N,34
N=CCC(=O)CN,43
NC1C=C(O)CN1,46
NC1CC(O)=CN1,54
N[C@H]1C[C@]2(O)CN12,159

isomer,energy
NCC(F)C1=NCC=C1,0
NCC(F)C1=CCC=N1,8
F[C@H]1CN[C@@H]2CCN=C12,10
F[C@H]1CN[C@H]2CC=N[C@H]12,53

isomer,energy
C=CN(S)[C@H](C)[Si@H](C)O,0
CC1[SiH2]COCCN1S,199
C=CN(S)C(C)[SiH2]CO,216
C=C[NH+](S)C(C)[SiH-]CO,449

isomer,energy
CC(S)N=C=CC=O,0
CC(S)NC#CC=O,68
CC(S)N=C=C=CO,87

isomer,energy
C1=NC2=CCCC2OC1,0
C=CC1=NC=COC1C,43
C=C=C1N=CCOC1C,122
C#CC(=C\C)/N=C\CO,182
C=C1C2=NCCOC12C,251